Isomers, calculated energies in kJ/mol (gas phase, electronic energies; best shapes found; ±3 kJ/mol)

isomer,energy
C=C1C=C(F)C(N)=C1C,0
CC1=C(C)C(=N)C(F)=C1,8
CC1=C=C(F)C(=N)C1C,243
CC1=C=C(F)C(N)=C1C,248
CC1=C(C)C(N)(F)C#C1,346

isomer,energy
NCC1=C(CCl)C=CCO1,0
C=C/C=C(/CCl)C(=O)CN,1
C/C=C\C(=C/Cl)C(=O)CN,4
NCC1=C(CCl)[C@H]2C[C@H]2O1,41
C/C=C\C(CCl)=C(\[O-])C=[NH2+],63